Isomers, calculated energies in kJ/mol (gas phase, electronic energies; best shapes found; from a machine-learned potential, ±3 kJ/mol)

CC1CCCC1=C(N)N  0
CCC(C(=N)N)=C(C)C  20
C=C(C)C(CC)=C(N)N  54

CCC1=C(Cl)CC1=C=NO  0
C=C(Cl)C(=C=C=NO)CC  19
ON=C=C1CC(Cl)C12CC2  34
CC/C=C(\Cl)CC#CN=O  78

F[C@@]12CC=N[C@@H]1CC2  0
C=C/C=C(/F)CC=N  50
N=CCC1(F)C=CC1  86
C=CNC1C=C(F)C1  119

COC(SC)/C(O)=C/C#N  0
COC(SC)C(=O)C=C=N  68
CO/C(SC)=C(/O)C=C=N  103